Lowest calculated barriers found (gas phase, electronic energies; products apart; ±0.6 kcal/mol)

C#C[C@]1(CF)N[C@H]1O

| product | reaction energy (kcal/mol) | barrier (kcal/mol) | kind |
|---|---|---|---|
| C#CC(N)(C=O)CF | -16 | 43 |  |
| C#C[C-](CF)/[NH+]=C\O | 12 | 46 | ring opening |
| OC1[NH+]2C=[C-]C12CF | 65 | 67 | ring closure (ring of 4) |
| C#CC1(CF)C=N1.O | 24 | 70 | loss of water |